Lowest calculated barriers found (gas phase, no zero-point energy; relative to separate molecules)

reaction, barrier, reaction energy (kcal/mol)
BC.c1c[nH]c(C2CO2)c1 -> CB[C@@H]1C=C[C@@H]([C@H]2CO2)N1 | 29.4 ± 0.7 | -2.5 ± 0.7
BC.c1c[nH]c(C2CO2)c1 -> CB[C@@H]1C=C[C@@H]([C@@H]2CO2)N1 | 30.1 ± 0.7 | -2.3 ± 0.7
BC.c1c[nH]c(C2CO2)c1 -> C[BH2-][N+]1=CC=C/C1=C/CO | 32.6 ± 0.7 | -30.5 ± 0.7
C=C=C(C=C)C1(C)CO1 -> C=C1CC=C1C1(C)CO1 | 37.3 ± 0.4 | -5.4 ± 0.4
C=C=C(C=C)C1(C)CO1 -> C#C/C(=C\C)C1(C)CO1 | 48.1 ± 0.4 | -2.4 ± 0.4
C=C=C(C=C)C1(C)CO1 -> C=CC(C=C)=C(C)C=O | 53.6 ± 0.4 | -34.9 ± 0.4
C=C=C(C=C)C1(C)CO1 -> C=C=C=CCCC(C)=O | 55.1 ± 0.4 | -16.7 ± 0.4
C=C=C(C=C)C1(C)CO1 -> C=C=C(C=C)C(C)C=O | 59.2 ± 2.0 | -20.2 ± 0.4
C=C=C(C=C)C1(C)CO1 -> C=C=C(C=C)C(=C)CO | 59.8 ± 0.4 | -7.8 ± 0.4
C=C=C(C=C)C1(C)CO1 -> C=CC#CCOC(=C)C | 60.8 ± 0.4 | -3.5 ± 0.4
C=C=C(C=C)C1(C)CO1 -> C#C/C(C=C)=C(\C)OC | 79.1 ± 0.4 | -5.0 ± 0.4